[R]C(O)S (loss of hydrogen sulfide): computed barriers for 59 substituents R (electronic energies, gas phase; lowest routes found)

R = 2-hydroxyethyl: OCCC(O)S → O=CCCO.S

barrier, kcal/mol
CN(C)C(O)S → CN(C)C=O.S: 20.0 ± 0.4
NC(O)S → NC=O.S: 26.9 ± 0.3
COC(O)S → COC=O.S: 36.2 ± 0.4
Nc1ccc(C(O)S)cc1 → Nc1ccc(C=O)cc1.S: 36.8 ± 0.7
CC(=O)NC(O)S → CC(=O)NC=O.S: 37.3 ± 0.5
COc1ccc(C(O)S)cc1 → COc1ccc(C=O)cc1.S: 38.9 ± 0.8
OC(S)Oc1ccccc1 → O=COc1ccccc1.S: 38.9 ± 0.7
OC(S)c1cccs1 → O=Cc1cccs1.S: 39.1 ± 0.6
CSC(O)S → CSC=O.S: 39.3 ± 0.3
Cc1ccc(C(O)S)cc1 → Cc1ccc(C=O)cc1.S: 40.6 ± 0.7
OC(S)c1ccco1 → O=Cc1ccco1.S: 40.8 ± 0.6
OC(S)c1ccccc1 → O=Cc1ccccc1.S: 41.4 ± 0.6
OC(S)c1ccc(Cl)cc1 → O=Cc1ccc(Cl)cc1.S: 42.0 ± 0.7
OC(S)S → O=CS.S: 42.4 ± 0.3
C=C(C)C(O)S → C=C(C)C=O.S: 42.6 ± 0.4
C=CC(O)S → C=CC=O.S: 43.9 ± 0.4
OC(S)c1ccc(C(F)(F)F)cc1 → O=Cc1ccc(C(F)(F)F)cc1.S: 43.9 ± 0.9
N#Cc1ccc(C(O)S)cc1 → N#Cc1ccc(C=O)cc1.S: 44.4 ± 0.8
CC(=O)OC(O)S → CC(=O)OC=O.S: 45.0 ± 0.5
CP(C)C(O)S → CP(C)C=O.S: 45.0 ± 0.4
OC(S)c1ccncc1 → O=Cc1ccncc1.S: 45.4 ± 0.6
OC(S)OC(F)(F)F → O=COC(F)(F)F.S: 45.6 ± 0.6
CC#CC(O)S → CC#CC=O.S: 45.7 ± 0.4
CC(C)(C)C(O)S → CC(C)(C)C=O.S: 46.1 ± 0.5
OC(F)S → O=CF.S: 46.5 ± 0.3
CC(C)C(O)S → CC(C)C=O.S: 47.2 ± 0.5
OC(S)C1CCC1 → O=CC1CCC1.S: 47.5 ± 0.5
CCC(O)S → CCC=O.S: 47.7 ± 0.4
CC(O)S → CC=O.S: 48.0 ± 0.3
C#CC(O)S → C#CC=O.S: 48.3 ± 0.3
OC(S)Cl → O=CCl.S: 48.8 ± 0.3
C=CCC(O)S → C=CCC=O.S: 49.1 ± 0.4
OCCC(O)S → O=CCCO.S: 49.2 ± 0.4
OC(S)Br → O=CBr.S: 49.3 ± 0.3
NCC(O)S → NCC=O.S: 49.4 ± 0.4
OC(S)Cc1ccccc1 → O=CCc1ccccc1.S: 49.4 ± 0.7
OCC(O)S → O=CCO.S: 49.4 ± 0.3
OB(O)C(O)S → O=CB(O)O.S: 49.8 ± 0.4
C[Si](C)(C)C(O)S → C[Si](C)(C)C=O.S: 49.8 ± 0.5
O[C@H](S)[C@H]1CO1 → O=CC1CO1.S: 50.0 ± 0.4
CS(=O)(=O)C(O)S → CS(=O)(=O)C=O.S: 50.5 ± 0.5
CC(=O)CC(O)S → CC(=O)CC=O.S: 50.5 ± 0.5
C#CCC(O)S → C#CCC=O.S: 50.7 ± 0.4
OC(S)CCl → O=CCCl.S: 51.0 ± 0.3
COCC(O)S → COCC=O.S: 51.1 ± 0.4
NC(=O)C(O)S → NC(=O)C=O.S: 51.3 ± 0.4
OC(S)CF → O=CCF.S: 51.3 ± 0.4
N#CC(O)S → N#CC=O.S: 51.4 ± 0.3
N#CCC(O)S → N#CCC=O.S: 51.6 ± 0.4
OC([SiH3])S → O=C[SiH3].S: 52.1 ± 0.3
OC(S)C(F)F → O=CC(F)F.S: 52.3 ± 0.4
O=C(O)CC(O)S → O=CCC(=O)O.S: 52.4 ± 0.5
OC(S)C(F)(F)F → O=CC(F)(F)F.S: 52.7 ± 0.5
CS(=O)C(O)S → CS(=O)C=O.S: 52.8 ± 0.4
CC(=O)C(O)S → CC(=O)C=O.S: 53.4 ± 0.4
OCS → C=O.S: 53.4 ± 0.2
O=C(O)C(O)S → O=CC(=O)O.S: 54.0 ± 0.4
COC(=O)C(O)S → COC(=O)C=O.S: 54.2 ± 0.5
O=CC(O)S → O=CC=O.S: 54.5 ± 0.4